[R]C(C=CCN)OC=C ([3,3] sigmatropic shift): calculated barriers for 5 substituents R (gas phase, electronic energies; lowest routes found; ±3 kJ/mol)

R = isopropyl: C=COC(/C=C/CN)C(C)C → CC(C)/C=C/C(CN)CC=O

| R | barrier (kJ/mol) | reaction energy (kJ/mol) |
|---|---|---|
| methyl | 127 | -71 |
| amino | 118 | -64 |
| difluoromethyl | 124 | -79 |
| isopropyl | 139 | -67 |
| H | 132 | -70 |